Easiest reactions found, calculated (gas phase, no zero-point energy; relative to separate molecules; closed-shell steps only; ±0.7 kcal/mol)

Reactions of C=COC(C)Br.F/C=C1/C=CS1
* C[C@H](Br)O[C@@H]1C[C@@H]2C=C(S2)[C@H]1F, barrier 36.0 kcal/mol, ΔE = -2.1 kcal/mol
* C[C@H](Br)O[C@@H]1C[C@H]2C=C(S2)[C@@H]1F, barrier 40.3 kcal/mol, ΔE = 0.3 kcal/mol

Reactions of CNCCSOC=S
* CNCCSSC=O, barrier 22.1 kcal/mol, ΔE = -25.9 kcal/mol

Reactions of CNCC1=C(C)CNC1
* CNC[C@]12CN[C@H]1[C@H]2C, barrier 71.5 kcal/mol, ΔE = 30.8 kcal/mol
* CNCC1=C(C)[CH-][NH2+]C1, barrier 73.8 kcal/mol, ΔE = 46.5 kcal/mol